Calculated reactions, lowest barriers found (gas phase, no zero-point energy; reactants and products apart; closed-shell steps only)

From CC1=C=CCNC1(C)O
1. C#C/C(C)=C(\C)O.C=N; barrier 34.6 ± 0.7 kcal/mol   energy change 11.3 ± 0.6 kcal/mol  (retro-[4+2] cycloaddition)
2. CC(=O)C(C)=C=CCN; barrier 34.9 ± 0.6 kcal/mol   energy change -23.3 ± 0.7 kcal/mol
3. C=CC#CC.CC(=N)O; barrier 38.2 ± 0.6 kcal/mol   energy change -5.8 ± 0.7 kcal/mol  (retro-[4+2] cycloaddition)
4. C#C[C@@H](C)[C@](C)(O)N=C; barrier 54.1 ± 0.6 kcal/mol   energy change -8.1 ± 0.6 kcal/mol
5. C=C=C(C)C(C)(O)N=C; barrier 56.9 ± 0.7 kcal/mol   energy change -7.1 ± 0.6 kcal/mol


From N=NCCC(=C=CBr)[BH-]1C[NH2+]1
1. N=NC1CC1(/C=C\Br)[BH-]1C[NH2+]1; barrier 52.9 ± 0.8 kcal/mol   energy change -5.1 ± 0.8 kcal/mol
2. N=NC1CC1(/C=C/Br)[BH-]1C[NH2+]1; barrier 56.8 ± 0.8 kcal/mol   energy change -1.4 ± 0.8 kcal/mol


From COCCC#CN=C(C)C
1. C=C(C)N=C=CCCOC; barrier 49.9 ± 0.7 kcal/mol   energy change -3.9 ± 0.7 kcal/mol  ([1,5] hydrogen shift)


From CC(C)C=[N+]=[N-].Cl
1. CC(C)CCl.N#N; barrier 8.0 ± 0.5 kcal/mol   energy change -66.5 ± 0.5 kcal/mol
2. CC(C)/C=[N+](/[NH-])Cl; barrier 30.1 ± 0.5 kcal/mol   energy change 27.0 ± 0.5 kcal/mol  (addition)


From C=[O+][O-].[N-]=[N+]=CCC(=O)O
1. [N-]=[N+]=CCC1(O)OCOO1; barrier -2.7 ± 0.7 kcal/mol   energy change -42.8 ± 0.7 kcal/mol  ([3+2] cycloaddition)
2. C=O.N#N.O=CCC(=O)O; barrier 6.2 ± 0.7 kcal/mol   energy change -147.5 ± 0.7 kcal/mol  (loss of formaldehyde)
3. C=O.O=N/N=C\CC(=O)O; barrier 14.7 ± 0.7 kcal/mol   energy change -64.4 ± 0.7 kcal/mol  (substitution at oxygen)
4. C=O.[N-]=[N+]=CC(O)C(=O)O; barrier 18.8 ± 0.7 kcal/mol   energy change -90.2 ± 0.7 kcal/mol


From F[C@@]12C[C@@H]1CCS2
1. CC1(F)C=CCS1; barrier 73.6 ± 0.6 kcal/mol   energy change -16.5 ± 0.5 kcal/mol
2. C=C[C@H]1C[C@@]1(F)S; barrier 74.7 ± 2.1 kcal/mol   energy change 14.9 ± 0.5 kcal/mol
3. C1CC2=C(C2)S1.F; barrier 78.0 ± 0.5 kcal/mol   energy change 48.6 ± 0.5 kcal/mol  (loss of hydrogen fluoride)
4. C1=C2SCCC12.F; barrier 85.6 ± 0.5 kcal/mol   energy change 47.1 ± 0.5 kcal/mol  (loss of hydrogen fluoride)
5. FC1=CCCCS1; barrier 86.6 ± 0.5 kcal/mol   energy change -12.6 ± 0.5 kcal/mol
6. FC1=CC1CCS; barrier 87.7 ± 0.5 kcal/mol   energy change 45.8 ± 0.5 kcal/mol